Substituent effects on [R]C=CC=C with phosphine (addition), computed (electronic energies, gas phase; relative to separate molecules; lowest routes found)

R = chloromethyl: C=C/C=C/CCl.P → PCC/C=C/CCl

| R | barrier (kcal/mol) | reaction energy (kcal/mol) |
|---|---|---|
| H | 49.9 ± 0.4 | -21.2 ± 0.3 |
| dihydroxyboryl | 50.2 ± 0.6 | -21.0 ± 0.6 |
| chloromethyl | 47.6 ± 0.5 | -21.3 ± 0.5 |
| carboxymethyl | 49.4 ± 0.6 | -21.0 ± 0.6 |
| ethyl | 51.2 ± 0.5 | -20.8 ± 0.5 |
| 4-cyanophenyl | 51.0 ± 0.9 | -20.0 ± 0.9 |
| trifluoromethoxy | 50.6 ± 0.7 | -20.9 ± 0.7 |